Loss of carbon monoxide, calculated barrier (gas phase, electronic energies; closed-shell steps only; from a machine-learned potential)

(barrier; eV)
N=C1CC(=O)[SiH2]1 | N=C1C[SiH2]1.[C-]#[O+] | 1.87 ± 0.02
C=C(C=O)C(=S)CCC | C=C=C(S)CCC.[C-]#[O+] | 2.00 ± 0.03
O=C(F)C(=O)F | O=C(F)F.[C-]#[O+] | 2.06 ± 0.02
CC(F)(F)SC=O | CC(F)(F)S.[C-]#[O+] | 2.27 ± 0.02
CCC(C)(C)C(=O)C(=O)O | CCC(C)(C)C(=O)O.[C-]#[O+] | 2.57 ± 0.02
O=C1N=C(CBr)C1F | FC1N=C1CBr.[C-]#[O+] | 2.85 ± 0.09
CCC(=O)CC(CC)CCF | CCCC(CC)CCF.[C-]#[O+] | 4.53 ± 0.09